Computed reactions and their energies (gas phase, electronic energies; products apart; from a machine-learned potential, ±0.6 kcal/mol)

Start: CN(O)C#COCO
* C=O.CN(O)C=C=O, ΔE -14.4 kcal/mol
* CN(O)C(=C=O)CO, ΔE -35.8 kcal/mol
* CN=C=C(O)OCO, ΔE -48.5 kcal/mol
* C=O.CN(O)C#CO, ΔE 16.9 kcal/mol

Start: BSC(Cl)(Br)/C(N)=C\C
* C/C=C(N)\C(Br)=[S+]\[BH2-]Cl, ΔE -7.7 kcal/mol
* B=S.CC/C(N)=C(/Cl)Br, ΔE -9.4 kcal/mol
* BSC(Cl)(Br)C(=N)CC, ΔE -7.3 kcal/mol

Start: NCC(N=O)C(F)=C=C=O
* C=N.O=C=C=C(F)/C=N/O, ΔE 6.7 kcal/mol
* C=N.O=C=C/C(F)=C/N=O, ΔE 10.7 kcal/mol
* NC/C(N=O)=C(\F)C=C=O, ΔE -17.6 kcal/mol
* NC/C(=N/O)C(F)=C=C=O, ΔE -15.8 kcal/mol